Easiest reactions found, calculated (gas phase, no zero-point energy; relative to separate molecules; products apart, ions in contact; closed-shell steps only; machine-learned potential)

reaction, barrier, reaction energy (kcal/mol)
C[C@H](F)[C@@]1(C)[BH2-][OH+][C@@H]1CO>>BO.C/C(=C\CO)C(C)F,22.9 ± 0.7,-14.7 ± 0.7
C[C@H](F)[C@@]1(C)[BH2-][OH+][C@@H]1CO>>C[C@H]1OB[C@]1(C)[C@H](C)F.O,78.1 ± 0.7,-27.7 ± 0.7
C[C@H](F)[C@@]1(C)[BH2-][OH+][C@@H]1CO>>C=O.C[C@H](F)[C@@]1(C)[BH2-][OH+]C1,104.3 ± 0.7,22.1 ± 0.7
C=C(C)C(C)/C(C)=C/CCl>>C=C/C(C)=C(\C)C(=C)C.Cl,59.6 ± 2.1,15.4 ± 0.7
C=C(C)C(C)/C(C)=C/CCl>>C=C1[C@H](CCl)C[C@@H](C)[C@@H]1C,70.2 ± 2.1,-16.5 ± 0.7
C=C(C)C(C)/C(C)=C/CCl>>C/C(=C\CCl)[C@]1(C)C[C@H]1C,78.5 ± 2.1,7.1 ± 0.7
C=C(C)C(C)/C(C)=C/CCl>>CC1=C(CCl)C[C@H](C)[C@H]1C,105.7 ± 0.7,-20.1 ± 0.7
N[C@H]1CO[C@@](F)(S)O1>>F.NC1COC(=S)O1,32.4 ± 0.6,1.3 ± 0.6
N[C@H]1CO[C@@](F)(S)O1>>N=CCOC(O)(F)S,40.8 ± 0.6,9.1 ± 0.6
N[C@H]1CO[C@@](F)(S)O1>>NC(CO)OC(F)=S,41.1 ± 0.6,3.7 ± 0.6
N[C@H]1CO[C@@](F)(S)O1>>NC(F)COC(=O)S,41.8 ± 0.6,-11.6 ± 0.6
N[C@H]1CO[C@@](F)(S)O1>>NC(O)COC(F)=S,42.7 ± 0.6,3.8 ± 0.6
CN[C@](C)(N)[C@@](C)(O)F>>C=C(O)C(C)(N)NC.F,42.5 ± 0.7,22.6 ± 0.6
CN[C@](C)(N)[C@@](C)(O)F>>CNC(C)(N)C(C)=O.F,44.5 ± 0.6,13.7 ± 0.6
CN[C@](C)(N)[C@@](C)(O)F>>C/N=C(\C)C(C)(O)F.N,54.1 ± 0.6,13.1 ± 0.6
CN[C@](C)(N)[C@@](C)(O)F>>C=C(NC)C(C)(O)F.N,77.2 ± 0.6,19.4 ± 0.6
CN[C@](C)(N)[C@@](C)(O)F>>C.CNC(C)(N)C(=O)F,93.7 ± 0.7,10.2 ± 0.6
CC(O)(Cl)N=C(CO)CO>>CC(=O)N=C(CO)CO.Cl,12.6 ± 0.7,-0.9 ± 0.7
CC(O)(Cl)N=C(CO)CO>>C/C(O)=N/C(=C\O)CO.Cl,32.8 ± 0.7,4.1 ± 0.7
CC(O)(Cl)N=C(CO)CO>>C[C@](O)(Cl)N[C@]1(CO)CO1,52.4 ± 0.7,10.2 ± 0.7
CC(O)(Cl)N=C(CO)CO>>OCC(CO)=NC(O)CCl,62.5 ± 0.8,4.3 ± 0.7
CC(O)(Cl)N=C(CO)CO>>CC(O)(Cl)N/C(=C/O)CO,62.6 ± 0.7,1.0 ± 0.7
CC(O)(Cl)N=C(CO)CO>>CC1(Cl)N=C(CO)CO1.O,69.0 ± 0.8,-3.7 ± 0.7
BrO[C@]12CC[C@H]1O2>>O=C1CCC=[O+]1.[Br-],14.7 ± 2.1,-22.2 ± 2.1
S=N[C@]1(Cl)C[C@@H]2C[C@@H]21>>S/N=C(/Cl)CC1C=C1,33.8 ± 2.1,1.7 ± 2.1
C=C/C=C/SN.CC1(F)CN1O>>C=C[C@H](CSN)ON1C[C@@]1(C)F,56.3 ± 0.8,-7.8 ± 0.8